Computed reactions and their energies (gas phase, no zero-point energy; reactants and products apart; closed-shell steps only; machine-learned potential, ±0.8 kcal/mol)

reaction, reaction energy (kcal/mol)
C=C1O[SiH](N)CN=C1CO>>CC1=C(CO)N=C[SiH](N)O1,-0.2
C=C1O[SiH](N)CN=C1CO>>CC1=C(CO)[N-]C[Si](=[NH2+])O1,36.2
C=C1O[SiH](N)CN=C1CO>>N[Si@@H]1CN=C2COC[C@@H]2O1,0.0
C=C1O[SiH](N)CN=C1CO>>C#C/C(CO)=N\C[SiH](N)O,23.7
C=C1O[SiH](N)CN=C1CO>>C=C1N=C[SiH](N)OC1=C.O,16.1
C=C1O[SiH](N)CN=C1CO>>C=C1C=NC[SiH](N)O1.C=O,24.0
C=CC1=COO1.NP/N=C/F>>N/P=N/C(F)CCC1=COO1,-31.2
C/C=C(/C)S/C=C/C>>C=C[C@@]1(C)S[C@H]1CC,-3.0
C/C=C(/C)S/C=C/C>>C=C[CH-]/[S+]=C(/C)CC,29.4
C/C=C(/C)S/C=C/C>>C#CC.CCC(C)=S,31.9
C/C=C(/C)S/C=C/C>>C=C=CC.CCC=S,36.9
C/N=C(\F)C1(Br)N=CCCO1>>CN/C(F)=C(Br)\N=C/CC=O,11.3
C/N=C(\F)C1(Br)N=CCCO1>>BrC1=NC=CCO1.C/N=C\F,18.9
C/N=C(\F)C1(Br)N=CCCO1>>C=N[C@@]1(F)N2CCCO[C@]21Br,23.5
C/N=C(\F)C1(Br)N=CCCO1>>C/N=C(F)/C(Br)=N/C=C\CO,10.1
C/N=C(\F)C1(Br)N=CCCO1>>Br.C/N=C(\F)C1=NCC=CO1,10.5
C/N=C(\F)C1(Br)N=CCCO1>>C/N=C(F)/C(Br)=N/CCC=O,0.7
C[C@@H]1OC(=S)N2C[C@]1(C)CO2>>C=CC1(C)CON(C(=O)S)C1,-8.4
C[C@@H]1OC(=S)N2C[C@]1(C)CO2>>CC(=O)C1(C)CON(C=S)C1,-8.9
C[C@@H]1OC(=S)N2C[C@]1(C)CO2>>C[C@H](OC=S)[C@]1(C)C=NOC1,-4.3
CCCC/N=N\C(F)=C=C=O>>CCCCN1N=C(F)C1=C=O,-2.4
CCCC/N=N\C(F)=C=C=O>>CCCCC(=O)C#CF.N#N,-43.1
CCCC/N=N\C(F)=C=C=O>>CCC/C=[NH+]/N=C(/F)C#C[O-],-13.3
CCCC/N=N\C(F)=C=C=O>>CC[C@@H]1CN=N[C@]1(F)C=C=O,-37.9
CC(C)CC1CN=C=C1N>>CC(C)CC1CN=CC1=N,-57.5
CC(C)CC1CN=C=C1N>>CC(C)C[C@@H]1C[C@]1(N)C#N,-51.7
CC(C)CC1CN=C=C1N>>CC(C)[C@@H]1[C@H]2CN=C[C@]21N,-46.0
CC(C)CC1CN=C=C1N>>CC(C)CCCN=C=C=N,-8.9
BCN/C=C/O.CPC(=O)CF>>BCN[C@@H](C=O)[C@@](O)(CF)PC,-20.2
BCN/C=C/O.CPC(=O)CF>>BC/N=C\[C@@H](O)[C@@](O)(CF)PC,-16.0
BCN/C=C/O.CPC(=O)CF>>BCNC(CO)CPC(=O)CF,-17.9
BCN/C=C/O.CPC(=O)CF>>CP/C=[O+]/[BH2-]CN(/C=C/O)CF,-17.2